Easiest reactions found, calculated (gas phase, no zero-point energy; products apart; closed-shell steps only; from a machine-learned potential, ±0.5 kcal/mol)

From N=CO
* NC=O, activation energy 36 kcal/mol, ΔE = -11 kcal/mol
* C#N.O, activation energy 68 kcal/mol, ΔE = 11 kcal/mol
* O.[C-]#[NH+], activation energy 77 kcal/mol, ΔE = 26 kcal/mol
* N=C=O.[H][H], activation energy 86 kcal/mol, ΔE = 13 kcal/mol
* N#CO.[H][H], activation energy 108 kcal/mol, ΔE = 38 kcal/mol

* * *

From N=C[N+](=O)[O-]
* C#N.O=NO, activation energy 28 kcal/mol, ΔE = 1 kcal/mol
* N=CON=O, activation energy 45 kcal/mol, ΔE = -6 kcal/mol

* * *

From N=Cc1cccs1
* N=CC=C=CC=S, activation energy 82 kcal/mol, ΔE = 47 kcal/mol
* N=CC1=[SH]#CC=C1, activation energy 88 kcal/mol, ΔE = 79 kcal/mol
* [C-]#[NH+].c1ccsc1, activation energy 95 kcal/mol, ΔE = 27 kcal/mol
* N=c1ccccs1, activation energy 95 kcal/mol, ΔE = 6 kcal/mol
* C#N.c1ccsc1, activation energy 101 kcal/mol, ΔE = 12 kcal/mol
* C1=CSC2(C=N2)C1, activation energy 107 kcal/mol, ΔE = 45 kcal/mol